Easiest reactions found, calculated (gas phase, electronic energies; relative to separate molecules; products in contact; closed-shell steps only; machine-learned potential, ±0.8 kcal/mol)

From C=C1NC(=O)S1.O/C=C/CS

| product | barrier (kcal/mol) | reaction energy (kcal/mol) | kind |
|---|---|---|---|
| C=C(S)NC(=O)O/C=C/CS | 36.2 | -20.2 |  |
| O=C[C@H](CS)C[C@H]1NC(=O)S1 | 37.2 | -30.8 | addition |

* * *

From CC(C)(C)/[NH+]=C\CF

| product | barrier (kcal/mol) | reaction energy (kcal/mol) | kind |
|---|---|---|---|
| C.CC(C)=[NH+]/C=C/F | 72.1 | 11.3 | loss of methane |